Calculated barriers (electronic energies, gas phase; closed-shell steps only; from a machine-learned potential, ±0.8 kcal/mol)

Reactant: CCN(CCl)C(C)C
Product: C=CC.CCNCCl
Barrier: 80 kcal/mol

Reactant: CCN(CCl)C(C)C
Product: CCN(C)C(C)CCl
Barrier: 89 kcal/mol

Reactant: CC(=O)COC(=O)CP(C)(C)=O
Product: CC(=O)COC(=O)C=P(C)(C)O
Barrier: 49 kcal/mol

Reactant: CC(=O)COC(=O)CP(C)(C)=O
Product: CC(=O)C1OC(=O)CP1(C)(C)O
Barrier: 57 kcal/mol

Reactant: CC(=O)COC(=O)CP(C)(C)=O
Product: C=P(C)(O)CC(=O)OCC(C)=O
Barrier: 61 kcal/mol

Reactant: CC(=O)COC(=O)CP(C)(C)=O
Product: C=C(O)COC(=O)CP(C)(C)=O
Barrier: 73 kcal/mol

Reactant: CC(=O)COC(=O)CP(C)(C)=O
Product: CC(=O)CO/C(O)=C/P(C)(C)=O
Barrier: 73 kcal/mol

Reactant: CC(=O)COC(=O)CP(C)(C)=O
Product: CC(=O)COP1(C)(C)CC(=O)O1
Barrier: 76 kcal/mol

Reactant: CC(=O)COC(=O)CP(C)(C)=O
Product: CC(=O)C=O.CP(C)(=O)C[C]O
Barrier: 106 kcal/mol